Calculated reaction path (gas phase, no zero-point energy; ±2 kJ/mol)

CC(=O)NCC(=O)CBr → CC1=NCC(O)(CBr)O1

Reactant (Å):
C 2.410 0.272 1.093
C 0.906 0.289 1.174
O 0.315 -0.360 2.001
C 0.162 1.151 0.157
Br 3.083 2.088 1.279
N -1.034 0.495 -0.304
C -0.886 -0.707 -0.925
C -2.150 -1.435 -1.291
O 0.224 -1.140 -1.187
H 2.731 -0.082 0.118
H 2.831 -0.317 1.898
H 0.813 1.367 -0.687
H -0.103 2.096 0.629
H -1.914 0.718 0.123
H -2.191 -1.526 -2.375
H -2.107 -2.437 -0.874
H -3.048 -0.932 -0.941

Transition state (Å), 192 kJ/mol above it:
C 2.241 0.244 0.974
C 0.786 0.458 0.819
O -0.015 0.070 1.710
C 0.100 1.290 -0.224
Br 2.978 1.903 1.670
N -1.201 0.616 -0.328
C -0.909 -0.641 -0.755
C -2.051 -1.520 -1.164
O 0.266 -1.074 -0.756
H 2.701 0.063 0.010
H 2.455 -0.542 1.686
H 0.667 1.314 -1.152
H -0.044 2.301 0.160
H -0.964 0.262 1.087
H -2.066 -1.581 -2.252
H -1.907 -2.525 -0.774
H -2.994 -1.102 -0.828

Product (Å), at 26 kJ/mol:
C 2.110 0.103 0.444
C 0.622 0.192 0.680
O 0.406 0.084 2.048
C -0.107 1.376 0.019
Br 3.017 1.689 1.082
N -1.232 0.784 -0.703
C -1.049 -0.471 -0.672
C -1.893 -1.510 -1.309
O 0.038 -0.945 0.009
H 2.318 0.026 -0.617
H 2.525 -0.743 0.982
H 0.540 1.908 -0.678
H -0.446 2.090 0.766
H -0.518 0.272 2.231
H -1.292 -2.100 -1.999
H -2.289 -2.186 -0.553
H -2.707 -1.034 -1.844

Bond lengths, start to saddle to product (Å; atoms in order): N6–H14 1.00, 1.48, 3.06; C2–O9 2.84, 2.26, 1.44; O3–H14 3.11, 1.15, 0.96


O=CCC(=O)CC1CC1 → O=C/C=C(/O)CC1CC1 ([1,3] hydrogen shift)

Reactant (Å):
C -0.192 1.964 1.367
C 0.561 1.154 0.327
O 1.767 1.198 0.274
C -0.278 0.330 -0.622
C -0.740 1.110 2.483
O -0.679 -0.095 2.509
C 0.519 -0.687 -1.382
C -0.169 -1.925 -1.880
C 0.793 -2.006 -0.726
H 0.477 2.709 1.800
H -1.035 2.497 0.918
H -0.779 1.035 -1.295
H -1.065 -0.157 -0.043
H -1.215 1.667 3.307
H 1.311 -0.286 -1.998
H -1.221 -2.035 -1.665
H 0.144 -2.332 -2.830
H 1.754 -2.466 -0.896
H 0.383 -2.156 0.262

Transition state (Å), 239 kJ/mol above it:
C -0.281 1.904 1.409
C 0.263 1.209 0.258
O 1.480 1.552 0.137
C -0.389 0.253 -0.670
C -1.134 1.221 2.359
O -1.336 0.016 2.363
C 0.556 -0.715 -1.323
C 0.024 -2.050 -1.754
C 0.933 -1.952 -0.559
H 1.203 2.084 1.240
H -0.486 2.954 1.217
H -0.920 0.865 -1.409
H -1.154 -0.269 -0.093
H -1.580 1.857 3.142
H 1.326 -0.273 -1.938
H -1.022 -2.251 -1.571
H 0.420 -2.484 -2.658
H 1.942 -2.321 -0.659
H 0.490 -2.080 0.418

Product (Å), at 16 kJ/mol:
C -0.170 1.580 1.379
C 0.092 1.414 0.064
O 0.958 2.218 -0.592
C -0.471 0.374 -0.843
C -1.085 0.772 2.177
O -1.672 -0.236 1.830
C 0.553 -0.700 -1.135
C 0.073 -2.095 -1.415
C 0.773 -1.784 -0.118
H 1.336 2.852 0.024
H 0.315 2.393 1.907
H -0.769 0.866 -1.771
H -1.345 -0.069 -0.374
H -1.228 1.154 3.203
H 1.423 -0.367 -1.681
H -0.991 -2.268 -1.374
H 0.604 -2.677 -2.153
H 1.776 -2.156 0.015
H 0.166 -1.748 0.774

Bond lengths, start to saddle to product (Å; atoms in order): C1–H10 1.09, 1.50, 2.39; O3–H10 2.51, 1.26, 0.96